Addition, calculated reaction energy and barrier (gas phase, electronic energies; relative to separate molecules; closed-shell steps only)

(reaction energy, barrier; kcal/mol)
BC.CC#C/C=C/C#N → CB/C(C)=C/C=C/C#N: -49.8 ± 0.6, -2.7 ± 0.7
BC.N#C/C=C/Cl → CBN=C/C=C/Cl: -41.9 ± 0.5, 4.5 ± 0.5
C=CC#N.[N-]=[N+]=N → C=CC(=N)N=[N+]=[N-]: -10.6 ± 0.5, 23.6 ± 0.5
COC(=O)/C=C\C#N.N → CO/C(O)=C/C(N)C#N: 6.0 ± 0.6, 24.2 ± 0.6
C=CC/C=C\C#N.C=CO → C=CCCC(C#N)CC=O: -29.7 ± 0.7, 32.4 ± 0.7
C=P.N#C/C=C\C(F)F → CPN=C=C=CC(F)F: 3.4 ± 0.6, 32.6 ± 0.7
C=CC(=C)C.N#C/C=C/Br → C=CC(=C)CC(=N)/C=C/Br: -9.3 ± 0.7, 35.9 ± 0.7
C=COC(=S)Cl.CC#CCC → C=C=C(CC)CCOC(=S)Cl: -25.5 ± 0.8, 36.4 ± 0.8
C/C(C=O)=N\O.S=C=NC1CN1 → C[C@@](C=O)(N=O)C(=S)N[C@H]1CN1: 4.7 ± 0.8, 37.0 ± 0.8
CC[SiH2]CN.O=C(F)CSS → CC[Si@@H](CN)O[C@H](F)CSS: -38.5 ± 0.8, 38.8 ± 0.8
C/C(C=N)=C/F.N/C=C/C#CS → C/C(=C/F)C(N)N/C=C/C#CS: -14.1 ± 0.8, 39.2 ± 0.8
N#C/C=C/c1ccncc1.[SiH4] → N#CC/C=C1/C=CN=CC1[SiH3]: -0.5 ± 0.8, 43.2 ± 0.8
N#C/C=C/B(O)O.NN → N#CC(CB(O)O)NN: -16.6 ± 0.6, 45.9 ± 0.6
N#C/C=C\C(F)F.NN → N=C(/C=C\C(F)F)NN: -17.0 ± 0.6, 49.1 ± 0.6
N#C/C=C\CC#N.P → N#CC/C=C\C(=N)P: -5.9 ± 0.6, 53.0 ± 0.6
N#C/C=C\[SiH3].O=CO → OC(O)N=C=C=C[SiH3]: 38.4 ± 0.6, 54.0 ± 0.6
CN(C)/C=C/C#N.P → C[NH+](C)[CH-]C(P)C#N: 38.2 ± 0.6, 54.8 ± 0.6
C=CSCCN.C=NC(S)CS → C=NC(CS)SCCSCCN: -20.0 ± 0.8, 55.4 ± 0.8
N.N#C/C=C\Cc1ccccc1 → N=C(N)/C=C\Cc1ccccc1: -7.4 ± 0.8, 56.7 ± 0.8
N#C/C=C/CCl.P → N=C=CC(P)CCl: 1.9 ± 0.5, 57.4 ± 0.5
N#C/C=C\F.[SiH4] → N#CCC(F)[SiH3]: -25.9 ± 0.4, 57.9 ± 2.0
F.N#C/C=C\CF → N=C=CC(F)CF: 12.1 ± 0.5, 61.0 ± 0.5
N#C/C=C/O.c1cc[nH]c1 → N=C=CC(O)c1cc[nH]c1: 5.7 ± 0.7, 64.3 ± 0.7
CP(C)C.N#C/C=C/CN → CP(C)CC(CN)CC#N: -21.7 ± 0.7, 80.2 ± 0.7
C#CC/C=C/C#N.C=COC → C#CCC(C=C=N)COC=C: 1.3 ± 0.8, 81.8 ± 2.1